Computed reactions, easiest found (gas phase, electronic energies; reactants and products apart)

BrC1=CCCN1.CC1=NNC1C
- C[C@H]1N=N[C@]1(C)[C@@H]1CCN[C@H]1Br: barrier 28 ± 1 kcal/mol, energy change -28 ± 1 kcal/mol  (addition)
- C[C@H]1NN[C@]1(C)[C@H]1CCN=C1Br: barrier 31 ± 1 kcal/mol, energy change -23 ± 1 kcal/mol  (addition)
- C[C@H]1NN[C@]1(C)[C@]1(Br)C=CCN1: barrier 40 ± 1 kcal/mol, energy change -23 ± 1 kcal/mol  (addition)


CON1[C@H]2[C@](C)(O)C[C@]21N
- CC1(O)C=NC(=N)C1.CO: barrier 31 ± 1 kcal/mol, energy change -56 ± 1 kcal/mol  (loss of methanol)
- CON[C@@H]1C(N)=C[C@@]1(C)O: barrier 57 ± 1 kcal/mol, energy change -12 ± 1 kcal/mol
- CON1C=C(N)CC1(C)O: barrier 64 ± 2 kcal/mol, energy change -34 ± 1 kcal/mol
- CON1C(=N)C1C(C)(C)O: barrier 96 ± 1 kcal/mol, energy change -1 ± 1 kcal/mol